Calculated reaction path (gas phase, no zero-point energy; ±0.6 kcal/mol)

COC1CCCC1=O → C=O.OC1=CCCC1 (loss of formaldehyde)

18
reactant, positions in Å
O -0.81 1.60 1.27
C -0.54 0.96 0.28
C -1.11 1.20 -1.11
C -0.37 0.20 -2.00
C -0.03 -0.96 -1.05
C 0.39 -0.26 0.23
O 0.29 -1.10 1.34
C 1.02 -0.63 2.46
H -1.00 2.24 -1.40
H -2.17 0.98 -1.06
H 0.55 0.64 -2.38
H -0.96 -0.12 -2.85
H -0.92 -1.55 -0.84
H 0.74 -1.63 -1.43
H 1.42 0.12 0.13
H 0.87 -1.35 3.26
H 0.68 0.35 2.79
H 2.09 -0.58 2.22

18
transition state, 59 kcal/mol above the reactant
O 0.24 1.59 1.29
C 0.20 0.96 0.17
C -0.97 0.94 -0.77
C -0.45 0.11 -1.95
C 0.64 -0.81 -1.35
C 1.05 -0.11 -0.09
O 0.15 -1.17 1.26
C -0.01 -0.61 2.42
H -1.29 1.95 -1.05
H -1.81 0.46 -0.27
H 0.01 0.78 -2.68
H -1.23 -0.45 -2.45
H 0.23 -1.79 -1.08
H 1.47 -0.98 -2.03
H 2.02 -0.22 0.37
H -1.04 -0.57 2.79
H 0.11 0.73 2.12
H 0.78 -0.72 3.16

18
product, 16 kcal/mol relative to the reactant
O 0.18 1.91 1.40
C 0.25 1.05 0.34
C -0.95 0.97 -0.55
C -0.42 0.15 -1.74
C 0.83 -0.60 -1.21
C 1.23 0.22 -0.01
O -0.84 -2.42 1.22
C -0.50 -1.49 1.92
H -1.32 1.95 -0.83
H -1.77 0.45 -0.03
H -0.11 0.84 -2.53
H -1.16 -0.52 -2.15
H 0.58 -1.62 -0.92
H 1.61 -0.66 -1.96
H 2.16 0.09 0.53
H -1.14 -0.62 2.09
H 1.02 1.88 1.87
H 0.47 -1.49 2.43

Changing bonds at start, saddle and product (Å; atoms numbered as listed): C6–O7 1.40, 1.94, 3.57; C8–H17 1.09, 1.38, 3.70; O1–H17 2.46, 1.20, 0.96


N[C@@]12N=C[C@@H](NC(=O)S1)C2=S → NC1=[N+]=C[C@H]2NC(=O)S[C@@]12[S-] ([1,2] shift of a group)

16
reactant, positions in Å
N -1.95 0.21 -1.61
C -0.79 0.06 -0.83
N -0.14 -1.24 -1.06
C 0.40 -1.60 0.04
C 0.26 -0.59 1.16
N 1.41 0.31 1.16
C 1.69 1.20 0.17
O 2.68 1.89 0.17
S 0.52 1.37 -1.17
C -0.96 0.15 0.66
S -2.15 0.82 1.50
H -2.44 1.07 -1.38
H -1.74 0.16 -2.59
H 0.98 -2.51 0.10
H 0.14 -1.00 2.16
H 2.12 0.22 1.87

16
transition state, 9 kcal/mol above the reactant
N -2.04 0.07 -1.64
C -1.02 -0.20 -0.86
N -0.20 -1.31 -1.13
C 0.50 -1.50 -0.07
C 0.31 -0.48 1.04
N 1.51 0.30 1.21
C 1.83 1.32 0.36
O 2.84 1.97 0.45
S 0.58 1.63 -0.86
C -0.86 0.34 0.48
S -2.04 1.11 1.33
H -2.69 0.77 -1.32
H -2.10 -0.35 -2.55
H 1.24 -2.30 -0.03
H 0.03 -0.93 1.98
H 2.16 0.10 1.95

16
product, 3 kcal/mol relative to the reactant
N -2.14 -0.10 -1.58
C -1.04 -0.30 -0.93
N -0.22 -1.40 -1.18
C 0.55 -1.48 -0.15
C 0.37 -0.41 0.91
N 1.61 0.24 1.19
C 1.90 1.40 0.50
O 2.90 2.05 0.62
S 0.54 1.81 -0.57
C -0.63 0.57 0.21
S -2.01 1.22 1.08
H -2.73 0.62 -1.16
H -2.43 -0.71 -2.33
H 1.31 -2.25 -0.10
H -0.10 -0.81 1.81
H 2.14 0.05 2.02

Bond lengths, start to saddle to product (Å; atoms in order): C2–S9 1.88, 2.43, 2.66; S9–C10 2.65, 2.36, 1.87


COC1=NC(C)(CO)C1 → C=C(/N=C(/C)CO)OC (ring opening)

20
reactant, positions in Å
C -3.08 0.60 -0.37
O -2.30 -0.57 -0.65
C -1.03 -0.44 -0.31
N -0.42 0.56 0.22
C 0.87 -0.24 0.18
C 1.44 -0.47 1.56
C 1.83 0.45 -0.77
O 2.11 1.77 -0.34
C 0.08 -1.42 -0.45
H -4.09 0.36 -0.70
H -2.68 1.45 -0.92
H -3.07 0.82 0.69
H 2.29 -1.16 1.50
H 1.79 0.47 1.98
H 0.69 -0.89 2.22
H 1.39 0.46 -1.77
H 2.78 -0.08 -0.81
H 1.26 2.17 -0.14
H 0.00 -2.31 0.17
H 0.35 -1.69 -1.47

20
transition state, 39 kcal/mol above the reactant
C -2.83 0.74 -0.67
O -2.19 -0.51 -0.91
C -1.02 -0.68 -0.27
N -0.54 0.16 0.63
C 0.80 -0.09 0.51
C 1.60 -0.17 1.77
C 1.55 0.35 -0.73
O 2.12 1.64 -0.49
C -0.20 -1.80 -0.51
H -3.68 0.77 -1.34
H -2.15 1.56 -0.87
H -3.16 0.80 0.37
H 2.65 -0.40 1.57
H 1.55 0.79 2.28
H 1.18 -0.93 2.43
H 0.88 0.36 -1.59
H 2.39 -0.30 -0.94
H 1.39 2.25 -0.35
H 0.16 -2.31 0.37
H -0.29 -2.39 -1.41

20
product, 11 kcal/mol relative to the reactant
C -2.69 0.47 -0.25
O -2.20 -0.72 -0.85
C -0.92 -1.08 -0.56
N -0.41 -0.52 0.61
C 0.74 0.05 0.64
C 1.25 0.55 1.95
C 1.65 0.26 -0.56
O 2.38 1.47 -0.45
C -0.32 -2.02 -1.30
H -3.70 0.60 -0.64
H -2.08 1.33 -0.53
H -2.72 0.39 0.83
H 2.26 0.18 2.13
H 1.32 1.63 1.95
H 0.59 0.22 2.75
H 1.08 0.21 -1.49
H 2.39 -0.53 -0.58
H 1.79 2.20 -0.64
H 0.66 -2.38 -1.03
H -0.85 -2.48 -2.12

Bond lengths, start to saddle to product (Å; atoms in order): C5–C9 1.56, 2.22, 3.03